Calculated start, saddle point and product (gas phase, no zero-point energy; ±1.4 kJ/mol)

C=C/C=C(\C)OO → C=CC(O)C(=C)O

15
reactant, positions in Å
C 1.105 2.020 -0.260
C -0.102 1.579 -0.628
C -0.822 0.428 -0.085
C -0.264 -0.732 0.279
C 1.166 -1.148 0.189
O -0.961 -1.802 0.799
O -2.359 -1.490 0.965
H 1.546 2.885 -0.735
H 1.667 1.549 0.534
H -0.637 2.138 -1.389
H -1.894 0.516 0.007
H 1.689 -0.530 -0.535
H 1.664 -1.055 1.153
H 1.223 -2.192 -0.117
H -2.735 -2.087 0.308

15
transition state, 267 kJ/mol above the reactant
C 1.084 2.196 -0.109
C -0.149 1.802 -0.447
C -0.782 0.538 -0.074
C -0.093 -0.580 0.132
C 1.276 -1.060 0.057
O -0.623 -1.835 0.486
O -2.479 -1.706 0.755
H 1.479 3.139 -0.455
H 1.717 1.598 0.532
H -0.756 2.468 -1.048
H -1.857 0.486 0.008
H 1.736 -1.212 -0.911
H 1.917 -0.963 0.923
H 0.438 -2.274 0.385
H -2.621 -2.518 0.251

15
product, -237 kJ/mol relative to the reactant
C 0.134 2.387 0.077
C -0.248 1.265 -0.526
C -0.741 0.052 0.193
C 0.109 -1.169 -0.040
C 1.242 -1.233 -0.735
O -0.470 -2.238 0.593
O -0.828 0.322 1.583
H 0.460 3.239 -0.501
H 0.120 2.472 1.153
H -0.240 1.191 -1.606
H -1.741 -0.191 -0.192
H 1.655 -0.343 -1.180
H 1.776 -2.165 -0.856
H 0.104 -3.003 0.508
H -1.051 -0.507 2.014

Changing bonds at start, saddle and product (Å; atoms numbered as listed): C5-H14 1.09, 1.51, 2.44; O6-O7 1.44, 1.88, 2.77; C3-O7 2.67, 2.93, 1.42; O6-H14 2.40, 1.15, 0.96